[1,2] hydrogen shift: 14 computed examples (gas phase, no zero-point energy; closed-shell steps only)

(barrier, reaction energy; eV)
CC([O-])c1ccc(C#N)cc1 | C[C-](O)c1ccc(C#N)cc1 | 1.92 ± 0.04 | 0.06 ± 0.03
Cc1ccc(C(C)[O-])cc1 | Cc1ccc([C-](C)O)cc1 | 2.14 ± 0.02 | 0.69 ± 0.02
C=CC(C)[O-] | [CH2-]/C=C(\C)O | 2.16 ± 0.01 | 0.79 ± 0.09
CC([O-])[Si](C)(C)C | C[C-](O)[Si](C)(C)C | 2.22 ± 0.02 | 1.12 ± 0.02
CC([O-])C(N)=O | C/C(O)=C(/N)[O-] | 2.24 ± 0.02 | 0.78 ± 0.02
CC(C)[O-] | C[C-](C)O | 2.43 ± 0.01 | 1.44 ± 0.09
CCCC#CSC#CO | CCCC#C[S+]=C=C[O-] | 2.46 ± 0.03 | 0.38 ± 0.03
CC([O-])C1CC1 | C[C-](O)C1CC1 | 2.49 ± 0.01 | 1.43 ± 0.09
CCC(C)[O-] | CC[C-](C)O | 2.56 ± 0.01 | 1.41 ± 0.09
CCSC1=CNNSC1 | CC/[S+]=C1/C[N-]NSC1 | 2.74 ± 0.03 | 2.12 ± 0.09
CCC1=C(F)C(CO)NC1=O | CCC1=C([O-])[NH2+]C(CO)=C1F | 3.02 ± 0.03 | 1.63 ± 0.03
C[C@@H](N)C1=C[C@H](F)O1 | CC(N)C1=[O+][C-](F)C1 | 3.10 ± 0.02 | 1.85 ± 0.02
CCC#C[C@@H](C)[C@]1(C)CN1 | CCC#C[C@@H](C)[C@]1(C)[CH-][NH2+]1 | 3.27 ± 0.03 | 2.18 ± 0.03
C=NN(CC)CCl | [CH]NN(CC)CCl | 3.60 ± 0.02 | 1.69 ± 0.02